Calculated reaction path (electronic energies, gas phase; from a machine-learned potential, ±1.3 kJ/mol)

CC([OH2+])C1CCC1 → CCC[CH+]C(C)O

20
reactant, positions in Å
C 0.857 -0.836 2.025
C 1.105 -0.382 0.617
O 1.015 -1.683 -0.243
C 0.132 0.614 0.061
C 0.092 0.944 -1.449
C -1.431 1.155 -1.286
C -1.382 0.307 0.005
H 1.554 -1.611 2.330
H 0.997 0.024 2.679
H -0.170 -1.181 2.153
H 2.141 -0.108 0.436
H 0.927 -1.445 -1.184
H 0.237 -2.205 0.010
H 0.300 1.534 0.624
H 0.284 0.078 -2.092
H 0.704 1.767 -1.805
H -1.654 2.195 -1.063
H -2.075 0.815 -2.090
H -1.994 0.608 0.850
H -1.586 -0.744 -0.218

20
transition state, 130 kJ/mol above the reactant
C 1.335 -0.495 2.055
C 1.157 -0.497 0.559
O 0.601 -1.771 0.148
C 0.090 0.482 0.064
C 0.061 1.036 -1.352
C -1.470 0.998 -1.349
C -1.543 -0.119 -0.279
H 2.054 -1.254 2.348
H 1.695 0.477 2.389
H 0.388 -0.708 2.549
H 2.091 -0.307 0.031
H 1.120 -2.193 -0.544
H -0.560 -0.911 -0.114
H -0.183 1.228 0.804
H 0.475 0.318 -2.060
H 0.548 1.997 -1.486
H -1.892 1.913 -0.947
H -1.961 0.752 -2.284
H -2.172 -0.017 0.593
H -1.777 -1.084 -0.764

20
product, 72 kJ/mol relative to the reactant
C 1.310 -0.806 1.858
C 1.287 -0.467 0.380
O 1.011 -1.565 -0.446
C 0.317 0.603 0.020
C -0.092 0.886 -1.405
C -1.599 1.007 -1.205
C -1.780 -0.034 -0.113
H 2.081 -1.548 2.054
H 1.534 0.075 2.459
H 0.351 -1.223 2.167
H 2.241 0.022 0.100
H 1.640 -2.270 -0.265
H -0.822 0.064 0.614
H 0.311 1.462 0.691
H 0.164 0.037 -2.032
H 0.403 1.781 -1.777
H -1.869 1.995 -0.839
H -2.196 0.787 -2.084
H -2.565 0.101 0.629
H -1.672 -1.062 -0.446

Bond lengths, start to saddle to product (Å; atoms in order): O3-H13 0.97, 1.47, 2.67; C4-C7 1.55, 1.77, 2.20; C7-H13 2.99, 1.27, 1.21


N#CC12CCN(CSC1)C2=O → C=[N+]1CCC(C#N)(C[S-])C1=O (ring opening)

19
reactant, positions in Å
N 2.825 -2.083 0.921
C 1.933 -1.420 0.600
C 0.838 -0.566 0.167
C 0.269 -0.910 -1.213
C -1.235 -0.558 -1.085
N -1.466 -0.098 0.295
C -1.448 1.355 0.439
S 0.042 2.091 -0.347
C 1.285 0.928 0.272
C -0.384 -0.588 1.086
O -0.406 -0.772 2.266
H 0.756 -0.328 -1.991
H 0.414 -1.967 -1.425
H -1.855 -1.434 -1.259
H -1.525 0.223 -1.781
H -2.301 1.802 -0.065
H -1.481 1.592 1.500
H 2.168 1.081 -0.347
H 1.539 1.140 1.310

19
transition state, 207 kJ/mol above the reactant
N 2.881 -1.999 0.936
C 2.016 -1.308 0.600
C 0.942 -0.444 0.132
C 0.287 -0.926 -1.167
C -1.063 -0.231 -1.109
N -1.371 -0.124 0.302
C -2.359 0.545 0.809
S 0.450 2.355 -0.599
C 1.530 1.040 -0.015
C -0.187 -0.367 1.111
O -0.216 -0.363 2.304
H 0.850 -0.584 -2.032
H 0.209 -2.012 -1.189
H -1.871 -0.698 -1.661
H -0.886 0.829 -1.421
H -3.165 0.863 0.166
H -2.353 0.715 1.874
H 2.384 0.919 -0.683
H 1.893 1.282 0.986

19
product, 203 kJ/mol relative to the reactant
N 2.741 -2.060 0.953
C 1.948 -1.297 0.600
C 0.965 -0.336 0.109
C 0.272 -0.798 -1.180
C -1.066 -0.086 -1.086
N -1.368 -0.074 0.324
C -2.532 0.173 0.894
S 0.741 2.367 -0.798
C 1.707 1.047 -0.077
C -0.169 -0.169 1.093
O -0.145 -0.101 2.291
H 0.825 -0.477 -2.061
H 0.157 -1.880 -1.190
H -1.875 -0.515 -1.666
H -0.883 0.978 -1.375
H -3.408 0.261 0.275
H -2.547 0.261 1.969
H 2.603 0.846 -0.662
H 2.000 1.347 0.931

Changing bonds at start, saddle and product (Å; atoms numbered as listed): C7-S8 1.84, 3.63, 4.29


CCOC(C=O)CC → CC/C=C\O.CC=O (loss of acetaldehyde)

20
reactant, positions in Å
C 1.087 1.032 -2.142
C 1.578 0.747 -0.739
O 1.315 -0.605 -0.357
C 0.251 -0.778 0.565
C 0.673 -0.127 1.874
O 0.001 0.641 2.517
C -1.111 -0.336 0.064
C -2.244 -0.897 0.917
H 1.402 2.028 -2.452
H 0.002 0.979 -2.202
H 1.507 0.305 -2.836
H 2.660 0.874 -0.688
H 1.130 1.441 -0.023
H 0.231 -1.858 0.748
H 1.697 -0.395 2.188
H -1.166 0.754 0.046
H -1.207 -0.691 -0.962
H -2.189 -0.525 1.936
H -2.199 -1.987 0.945
H -3.210 -0.617 0.504

20
transition state, 235 kJ/mol above the reactant
C 0.910 1.498 -1.839
C 1.687 0.785 -0.755
O 1.502 -0.489 -0.564
C 0.161 -0.966 0.733
C 0.759 -0.125 1.666
O 0.681 1.151 1.480
C -1.115 -0.639 0.027
C -2.298 -1.276 0.755
H 1.123 2.566 -1.817
H -0.161 1.355 -1.719
H 1.195 1.110 -2.818
H 2.722 1.112 -0.599
H 1.198 1.317 0.408
H 0.400 -2.020 0.815
H 1.537 -0.508 2.324
H -1.241 0.441 -0.012
H -1.060 -1.014 -0.995
H -2.388 -0.883 1.766
H -2.180 -2.358 0.821
H -3.227 -1.071 0.226

20
product, 7 kJ/mol relative to the reactant
C 0.959 3.028 -2.533
C 0.922 2.104 -1.363
O -0.074 1.516 -0.999
C 0.293 -1.744 1.480
C 1.059 -0.721 1.867
O 1.089 0.536 1.353
C -0.740 -1.733 0.396
C -2.125 -2.098 0.925
H 1.277 4.016 -2.199
H -0.016 3.087 -3.008
H 1.707 2.679 -3.245
H 1.865 1.965 -0.810
H 0.470 0.625 0.614
H 0.426 -2.668 2.029
H 1.765 -0.826 2.678
H -0.786 -0.758 -0.091
H -0.457 -2.445 -0.384
H -2.459 -1.369 1.662
H -2.107 -3.075 1.409
H -2.859 -2.133 0.121

Changing bonds at start, saddle and product (Å; atoms numbered as listed): C2-H13 1.09, 1.37, 2.51; O3-C4 1.42, 1.93, 4.11; O6-H13 2.89, 1.20, 0.97